Easiest calculated reactions found for FC/C=C\CCl, by partner (electronic energies, gas phase; relative to separate molecules; ±0.8 kcal/mol)

| partner | products | barrier (kcal/mol) | reaction energy (kcal/mol) |
|---|---|---|---|
| phosphaethene | CPC(/C=C/Cl)CF | 16.6 | -31.2 |
| isoprene | CC1=CC[C@H](CCl)[C@H](CF)C1 | 23.6 | -47.0 |
| cyclopentadiene | FCC(CCCl)C1C=CC=C1 | 29.1 | -26.2 |
| N,N-dimethylvinylamine | C[C@H]([C@@H](/C=C\Cl)CF)N(C)C | 34.6 | -19.9 |
| 1,3-butadiene | C=C[C@H](C)[C@H](/C=C/F)CCl | 36.9 | -22.3 |